Calculated reactions, lowest barriers found (gas phase, no zero-point energy; relative to separate molecules; products apart, ions in contact; closed-shell steps only)

Reactant: CSO[C@]1(C#N)C(=O)C[C@H]1C
Product: CC(CC#[O+])C(=O)C#N.C[S-]
Barrier: 2.12 ± 0.09 eV
Reaction energy: 1.73 ± 0.09 eV

Reactant: CSO[C@]1(C#N)C(=O)C[C@H]1C
Product: C/C=C(\C#N)OSC.C=C=O
Barrier: 2.14 ± 0.03 eV
Reaction energy: 0.87 ± 0.03 eV

Reactant: CSO[C@]1(C#N)C(=O)C[C@H]1C
Product: C=CCC(=O)C(=C=N)OSC
Barrier: 2.24 ± 0.03 eV
Reaction energy: 1.01 ± 0.03 eV

Reactant: CSO[C@]1(C#N)C(=O)C[C@H]1C
Product: C=S.C[C@@H]1CC(=O)[C@]1(O)C#N
Barrier: 2.47 ± 0.03 eV
Reaction energy: 0.43 ± 0.03 eV

Reactant: CSO[C@]1(C#N)C(=O)C[C@H]1C
Product: CSOC(=C=N)C(C)C=C=O
Barrier: 3.52 ± 0.03 eV
Reaction energy: 1.29 ± 0.03 eV

* * *

Reactant: CCC[C@H](C)C(=O)[C@H](F)CC
Product: C/C=C\C(=O)C(C)CCC.F
Barrier: 2.99 ± 0.03 eV
Reaction energy: 0.51 ± 0.03 eV

Reactant: CCC[C@H](C)C(=O)[C@H](F)CC
Product: CCCC(C)=C=O.CCCF
Barrier: 4.18 ± 0.03 eV
Reaction energy: 1.26 ± 0.03 eV

* * *

Reactant: C/C=C/C#CCN
Product: CCC=C=C=CN
Barrier: 2.98 ± 0.02 eV
Reaction energy: 0.24 ± 0.02 eV

Reactant: C/C=C/C#CCN
Product: CC=C=C=[C-]C[NH3+]
Barrier: 2.99 ± 0.02 eV
Reaction energy: 2.93 ± 0.02 eV

Reactant: C/C=C/C#CCN
Product: C=CC=C=CCN
Barrier: 3.63 ± 0.02 eV
Reaction energy: 0.08 ± 0.02 eV

Reactant: C/C=C/C#CCN
Product: C/C=C/C=C1\CN1
Barrier: 4.04 ± 0.02 eV
Reaction energy: 0.31 ± 0.02 eV

Reactant: C/C=C/C#CCN
Product: CC1CC#CCN1
Barrier: 5.28 ± 0.02 eV
Reaction energy: 1.01 ± 0.02 eV

* * *

Reactant: C#CCC(C#C)(CN)CO
Product: C#CCC(=C=C)CN.C=O
Barrier: 2.13 ± 0.03 eV
Reaction energy: 0.94 ± 0.03 eV

Reactant: C#CCC(C#C)(CN)CO
Product: C#CCC(=C=C)CO.C=N
Barrier: 2.39 ± 0.03 eV
Reaction energy: 1.09 ± 0.03 eV

Reactant: C#CCC(C#C)(CN)CO
Product: C#C/C(=C/N)CO.C=C=C
Barrier: 2.60 ± 0.03 eV
Reaction energy: 0.74 ± 0.03 eV

Reactant: C#CCC(C#C)(CN)CO
Product: C#CC1(CN)COC(=C)C1
Barrier: 2.71 ± 0.03 eV
Reaction energy: -1.05 ± 0.03 eV

Reactant: C#CCC(C#C)(CN)CO
Product: C#CCC1(CN)COC1=C
Barrier: 3.48 ± 0.03 eV
Reaction energy: -0.28 ± 0.03 eV

Reactant: C#CCC(C#C)(CN)CO
Product: C#CCC1(CN)C=COC1
Barrier: 3.52 ± 0.03 eV
Reaction energy: -0.96 ± 0.03 eV

* * *

Reactant: CC(F)C#CF.CC1CS1
Product: CC(F)[C-]1C(F)C2C(C)[S+]12
Barrier: 2.41 ± 0.09 eV
Reaction energy: -0.37 ± 0.03 eV

* * *

Reactant: CC(O)C(C)(C)CCF
Product: C=CC(C)(C)C(C)O.F
Barrier: 2.67 ± 0.03 eV
Reaction energy: 0.46 ± 0.03 eV

Reactant: CC(O)C(C)(C)CCF
Product: C=CC(C)(C)CCF.O
Barrier: 3.00 ± 0.03 eV
Reaction energy: 0.60 ± 0.03 eV

Reactant: CC(O)C(C)(C)CCF
Product: CC(C)CCF.CC=O
Barrier: 3.87 ± 0.03 eV
Reaction energy: 0.55 ± 0.03 eV

* * *

Reactant: C=C(C)N=O.C=NC/C=N\O
Product: CC(C)(C/N=C\C=N/O)N=O
Barrier: 1.32 ± 0.03 eV
Reaction energy: -1.03 ± 0.03 eV

Reactant: C=C(C)N=O.C=NC/C=N\O
Product: C=C(C)N[O-].C=NCC=[N+]=O
Barrier: 1.33 ± 0.03 eV
Reaction energy: 0.83 ± 0.03 eV

Reactant: C=C(C)N=O.C=NC/C=N\O
Product: CC(CC/N=C\C=N/O)N=O
Barrier: 1.52 ± 0.03 eV
Reaction energy: -0.92 ± 0.03 eV

* * *

Reactant: OC1=N[C@H]2NC=C[C@@H]1O2
Product: N=C/C=C\C(O)=N/C=O
Barrier: 1.52 ± 0.03 eV
Reaction energy: 0.21 ± 0.03 eV

Reactant: OC1=N[C@H]2NC=C[C@@H]1O2
Product: N=C[C@@H]1[C@@H]2OC=N[C@@]21O
Barrier: 1.75 ± 0.03 eV
Reaction energy: 1.07 ± 0.03 eV

Reactant: OC1=N[C@H]2NC=C[C@@H]1O2
Product: O=C1N[C@H]2NC=C[C@@H]1O2
Barrier: 1.88 ± 0.03 eV
Reaction energy: -0.53 ± 0.03 eV

Reactant: OC1=N[C@H]2NC=C[C@@H]1O2
Product: O[C@@]12N[C@H]3N=C[C@@H]1[C@@H]2O3
Barrier: 2.17 ± 0.03 eV
Reaction energy: 0.84 ± 0.03 eV

Reactant: OC1=N[C@H]2NC=C[C@@H]1O2
Product: OC1=NC=NC=CC1O
Barrier: 2.44 ± 0.03 eV
Reaction energy: 0.04 ± 0.03 eV

Reactant: OC1=N[C@H]2NC=C[C@@H]1O2
Product: O=C=NC1NC=CCO1
Barrier: 3.39 ± 0.03 eV
Reaction energy: -0.15 ± 0.03 eV

* * *

Reactant: N=CCC(C=O)CS
Product: N[C@H]1C[C@H](C=O)CS1
Barrier: 1.67 ± 0.02 eV
Reaction energy: -0.60 ± 0.02 eV

Reactant: N=CCC(C=O)CS
Product: C=S.N=CC/C=C\O
Barrier: 2.03 ± 0.02 eV
Reaction energy: 1.42 ± 0.02 eV

Reactant: N=CCC(C=O)CS
Product: C=CN.O=C/C=C\S
Barrier: 2.77 ± 0.02 eV
Reaction energy: 0.94 ± 0.02 eV

Reactant: N=CCC(C=O)CS
Product: NC1CC(CS)=CO1
Barrier: 3.07 ± 0.02 eV
Reaction energy: -0.13 ± 0.02 eV

* * *

Reactant: N[C@H]1C[C@@]1(Br)C1=CCS1
Product: N=CC/C(Br)=C1\CCS1
Barrier: 1.05 ± 0.03 eV
Reaction energy: -0.66 ± 0.03 eV

Reactant: N[C@H]1C[C@@]1(Br)C1=CCS1
Product: C=CC(=S)[C@]1(Br)C[C@@H]1N
Barrier: 1.28 ± 0.03 eV
Reaction energy: -0.07 ± 0.03 eV

Reactant: N[C@H]1C[C@@]1(Br)C1=CCS1
Product: N/C=C/C(Br)=C1\CCS1
Barrier: 2.50 ± 0.09 eV
Reaction energy: -0.80 ± 0.03 eV

Reactant: N[C@H]1C[C@@]1(Br)C1=CCS1
Product: Br.NC1C/C1=C1/C=CS1
Barrier: 2.69 ± 0.03 eV
Reaction energy: 1.36 ± 0.03 eV

* * *

Reactant: CP1C=CC1F.N#C/C(F)=C\O
Product: CP1C[C@H]([C@@](F)(C#N)C=O)[C@@H]1F
Barrier: 1.37 ± 0.04 eV
Reaction energy: -1.30 ± 0.04 eV

* * *

Reactant: N=C=CCC1=C[SiH2]CCN1
Product: N=C1CCC2=C[SiH2]CCN12
Barrier: 2.36 ± 0.03 eV
Reaction energy: -1.61 ± 0.03 eV

Reactant: N=C=CCC1=C[SiH2]CCN1
Product: C#CNC1[SiH2]CCNC1=C
Barrier: 2.39 ± 0.03 eV
Reaction energy: 1.30 ± 0.03 eV

Reactant: N=C=CCC1=C[SiH2]CCN1
Product: N=C1CCC2=NCC[SiH2]C12
Barrier: 2.68 ± 0.03 eV
Reaction energy: -1.13 ± 0.03 eV